Loss of hydrogen cyanide, calculated (gas phase, no zero-point energy; products apart; closed-shell steps only; ±0.6 kcal/mol)

barrier, reaction energy in kcal/mol
C=NC(C)(F)C(=S)C=O → C#N.C/C(F)=C(\S)C=O: 36.3, -0.6
C=NOC(=O)C#CF → C#N.O=C(O)C#CF: 34.4, -32.6
C=NC(C)C=C=CO → C#N.C/C=C/C=C\O: 37.9, -16.4
C=CCC#CC=N → C#CCC=C.C#N: 98.8, 10.4
C=C(C=N)/N=C\O → C#N.C=C=NCO: 65.8, 33.5
C=NC(C)(F)C(=S)C=O → C#N.C/C(F)=C(/S)C=O: 35.4, -1.0
C=NC/C(O)=C(\C)C#N → C#N.C=C(O)C(C)C#N: 49.6, 5.1
C=CS/C(C)=N/C(Br)(Br)C=N → C#N.C=CSC(C)N=C(Br)Br: 52.0, 10.3
C=NC(=S)COC → C#N.COCC=S: 77.6, 10.5